Computed activation energies (gas phase, no zero-point energy; relative to separate molecules; from a machine-learned potential, ±2 kJ/mol)

reactant: C#CCCC(=[O:1])[O:2][OH:3].CO[CH:5]=[CH2:4]
product: C#CCCC([OH:1])=[O:2].CO[CH:5]1[O:3][CH2:4]1
bonds: broken O2–O3, O3–H6; formed O1–H6, O3–C4, O3–C5
barrier: 64 kJ/mol

reactant: C#CC[CH2:1]C(OO)=[O:2].CO[CH:4]=[CH2:3]
product: C#CC/[CH:1]=C(\OO)[O:2][CH:4](OC)[CH3:3]
bonds: broken C1–H5; formed O2–C4, H5–C3
barrier: 178 kJ/mol